Computed reactions and their energies (gas phase, electronic energies; relative to separate molecules)

From CP(F)CSN.NC1(N=O)C=N1

| product | reaction energy (eV) |
|---|---|
| CP(F)CSN[C@H]1N[C@]1(N)N=O | -1.12 ± 0.04 |
| CP(F)CSNN(O)C1(N)C=N1 | -0.11 ± 0.04 |

From C=C1ON(C)S1

| product | reaction energy (eV) |
|---|---|
| C=C([O-])/[S+]=N\C | -0.57 ± 0.09 |
| C=C([O-])/[S+]=N/C | -0.57 ± 0.09 |